Loss of hydrogen fluoride, calculated barrier (electronic energies, gas phase; closed-shell steps only; machine-learned potential, ±0.6 kcal/mol)

barrier in kcal/mol
COC1(F)NCNO1 → COC1=NCNO1.F: 28.8
O[C@@]12C[C@@H](C[C@@]1(F)S)S2 → F.O[C@@]12C[C@@H](CC1=S)S2: 45.3
CC(CF)C(F)=S → CC(=C=S)CF.F: 61.4
C[C@@H]1C(=S)OC[C@@H]1F → CC1C=COC1=S.F: 65.7